Calculated reactions, lowest barriers found (gas phase, electronic energies; relative to separate molecules; closed-shell steps only; machine-learned potential)

Reactions of CC1CC2=C(O1)C2=O

| product | barrier (kcal/mol) | reaction energy (kcal/mol) | kind |
|---|---|---|---|
| CC1C=C2C(O)=C2O1 | 89.1 ± 0.3 | 37.9 ± 0.4 | [1,5] hydrogen shift |


Reactions of SC1=NCCS1.SC=C1COC1

| product | barrier (kcal/mol) | reaction energy (kcal/mol) | kind |
|---|---|---|---|
| S=C1SCCN1C(S)C1COC1 | 23.6 ± 0.9 | -33.6 ± 0.8 | addition |
| SCC1(C2(S)N=CCS2)COC1 | 39.8 ± 0.8 | -21.1 ± 0.9 | addition |
| S=CC1(N2CCSC2S)COC1 | 39.9 ± 0.8 | -4.9 ± 0.8 | addition |
| S[C@@H](C1=COC1)[C@@]1(S)NCCS1 | 40.7 ± 0.9 | -11.4 ± 0.9 | addition |